[R]C(O)CC=O (loss of formaldehyde): computed barriers for 10 substituents R (electronic energies, gas phase; products apart; closed-shell steps only; lowest routes found; from a machine-learned potential)

R = 4-fluorophenyl: O=CCC(O)c1ccc(F)cc1 → C=C(O)c1ccc(F)cc1.C=O

barrier, reaction energy (kJ/mol)
R = 2-thienyl, 269 ± 3, 111 ± 3
R = propynyl, 298 ± 1, 108 ± 1
R = fluoromethyl, 284 ± 2, 125 ± 2
R = phenyl, 290 ± 2, 105 ± 2
R = isopropyl, 291 ± 1, 117 ± 1
R = isopropenyl, 262 ± 1, 99 ± 1
R = trimethylsilyl, 276 ± 3, 108 ± 3
R = 4-fluorophenyl, 277 ± 4, 112 ± 4
R = 4-(trifluoromethyl)phenyl, 284 ± 5, 113 ± 4
R = methoxymethyl, 302 ± 1, 118 ± 1